Calculated reactions (gas phase, electronic energies; reactants and products apart)

CSSC(C)[OH:1].NC(C(=S)[NH2:3])=[CH2:2] → CSSC(C)[OH:1].[NH2+]=C(C([S-])=[NH:3])[CH3:2] (exchange): broken O1-H4, N3-H5; formed O1-H5, H4-C2; activation energy 22.8 ± 0.8 kcal/mol, ΔE = 14.0 ± 0.8 kcal/mol

CSSC(C)[OH:1].NC(=S)[C:3](N)=[CH2:2] → CSS[C@H](C)[O:1][CH2:2][C@@H:3](N)C(N)=S (addition): broken O1-H4; formed O1-C2, H4-C3; activation energy 56.1 ± 0.9 kcal/mol, ΔE = -8.1 ± 0.8 kcal/mol

CSSC(O)[CH3:1].NC(C(N)=[S:3])=[CH2:2] → CSSC(O)[CH2:1][CH2:2]/C(N)=C(/N)[SH:3] (addition): broken C1-H4; formed C1-C2, H4-S3; activation energy 62.5 ± 0.8 kcal/mol, ΔE = -4.2 ± 0.8 kcal/mol

CPC1C[C:2]1=[CH2:1].C[C:3]1=C2C1(Br)[CH2:4]2 → CP[C@H]1C[C@@H:2]1[CH2:1][C@@:3]1(C)C2=[CH:4][C@]21Br (addition): broken C4-H5; formed C1-C3, C2-H5; activation energy 21.1 ± 0.8 kcal/mol, ΔE = -33.8 ± 0.8 kcal/mol

CPC1C[C:2]1=[CH2:1].C[C:3]1=C2C1(Br)[CH2:4]2 → CP[C@H]1C[C@H:2]1[CH2:1][C@@:3]1(C)C2=[CH:4][C@]21Br (addition): broken C4-H5; formed C1-C3, C2-H5; activation energy 22.2 ± 0.8 kcal/mol, ΔE = -30.4 ± 0.8 kcal/mol

C/N=[N:1]\[C@H](C)[C@H](C)N=[NH:2] → C[N-][NH:1][C@H](C)[C@H](C)[N+]#[N:2] ([1,5] hydrogen shift): broken N2-H3; formed N1-H3; activation energy 30.4 ± 2.1 kcal/mol, ΔE = 15.4 ± 2.1 kcal/mol

C/[N:1]=N\[C@H:2](C)[C@H:3](C)N=[NH:4] → C[N:1](/N=[CH:2]\C)[NH:4]/N=[CH:3]/C ([3,3] sigmatropic shift): broken C2-C3; formed N1-N4; activation energy 49.3 ± 0.8 kcal/mol, ΔE = 10.1 ± 0.7 kcal/mol

C/[N:1]=N\[C@H:2](C)[C@@H:3](N=N)[CH3:4] → C[NH:1]/N=[CH:2]/C.N=N[CH:3]=[CH2:4] (fragmentation): broken C2-C3, C4-H5; formed N1-H5; activation energy 57.5 ± 0.6 kcal/mol, ΔE = 15.8 ± 0.7 kcal/mol

C=CO[C:2](N)=[S:3].NC(S)[OH:1] → C=CO[C@@:2](N)([O:1][C@H](N)S)[SH:3] (addition): broken O1-H4; formed O1-C2, H4-S3; activation energy 39.0 ± 0.8 kcal/mol, ΔE = 3.6 ± 0.7 kcal/mol